Calculated reactions, lowest barriers found (gas phase, no zero-point energy; relative to separate molecules; ±1 kcal/mol)

{"reactant": "Cl[SiH2]c1ccncc1.c1ccncc1", "reactions_kcal_mol": [{"product": "Cl[Si@H](c1ccncc1)[C@H]1C=CCN=C1", "barrier": 40.3, "reaction_energy": -2.1, "type": "addition"}, {"product": "Cl[SiH](c1ccncc1)N1C=CCC=C1", "barrier": 45.7, "reaction_energy": -17.9, "type": "addition"}, {"product": "Cl[SiH2]C1=CC=N[C@H]2[C@@H]1[C@@H]1C=C[C@H]2N=C1", "barrier": 46.7, "reaction_energy": 25.3, "type": "[4+2] cycloaddition"}, {"product": "Cl[SiH2]C1=CC(c2ccccn2)N=CC1", "barrier": 55.6, "reaction_energy": 3.1, "type": "addition"}, {"product": "Cl[SiH2][C@]12C=CN=C[C@H]1C1C=CN2C=C1", "barrier": 60.6, "reaction_energy": 48.2, "type": "[4+2] cycloaddition"}, {"product": "Cl[SiH2][C@]12C=CN=C[C@H]1N1C=CC2C=C1", "barrier": 62.6, "reaction_energy": 47.7, "type": "[4+2] cycloaddition"}]}